Isomers by computed energy, kcal/mol (electronic energies, gas phase; best shapes found; from a machine-learned potential, ±0.6 kcal/mol)

N=C1CSC(=C=CCl)C1 < NC1=CSC(=C=CCl)C1 < CC1(C#CCl)SCC1=N < N[C@@]12CS[C@]1(C#CCl)C2 < NC12CSC(Cl)=C=C1C2 < CSC1(C#CCl)CC1=N
0.0, 0.8, 20.7, 34.7, 45.9, 46.2

N#CP1CCCSS1 < C=CSP(C#N)SC < C=CP(C#N)SSC < C=CP1SSCC1=N < CSS/P=C/CC#N
0.0, 16.5, 20.9, 22.0, 23.1

CC(O)CC([SiH3])=S < C[C@@H]1C[C@]([SiH3])(S)O1 < CC(O)CC(=[SiH2])S
0.0, 9.9, 18.8

C=NC1(C=C=O)CCC1 < C=NC1(C#CO)CCC1 < CN1C(=C=O)C12CCC2 < C=[NH+]C1(C#C[O-])CCC1
0.0, 30.5, 30.6, 44.0

CC/C(C)=C1\CS1 < CC[C@@H]1C[C@]12CS2 < CCC1=C(CS)C1
0.0, 9.1, 26.6

N#CC1NCCCC1=O < N#CC1NCCC=C1O < N=C1[C@@H]2CN[C@H]1C(=O)C2 < C=CCC(=O)C(N)C#N < N#C/C=N\CCCC=O ≈ N#C[C@@H]1N2CCC[C@@]12O < N=C=CC(=O)CCC=N < N=C=CNCCC=C=O
0.0, 10.7, 11.1, 15.5, 18.4, 18.4, 25.2, 52.0